Calculated reaction path (gas phase, electronic energies; ±0.02 eV)

N[C@@H]1C=N[C@H]1C=S → N/C=C/N=C/C=S (ring opening)

Reactant (Å):
N 0.44 0.76 -1.73
C 0.05 -0.19 -0.72
C -1.41 -0.49 -0.56
N -1.56 -0.25 0.69
C -0.14 0.22 0.80
C 0.70 -0.52 1.78
S 2.10 0.03 2.37
H -0.01 1.65 -1.59
H 1.44 0.91 -1.73
H 0.66 -1.09 -0.83
H -2.18 -0.85 -1.24
H -0.07 1.30 0.94
H 0.34 -1.51 2.05

Transition state (Å), 0.70 eV above it:
N 0.42 0.72 -1.97
C 0.05 -0.11 -0.96
C -1.32 -0.34 -0.58
N -1.39 -0.51 0.71
C -0.17 0.07 1.11
C 0.63 -0.55 2.12
S 2.05 0.04 2.66
H -0.06 1.60 -2.06
H 1.38 0.75 -2.25
H 0.73 -0.93 -0.77
H -2.17 -0.41 -1.25
H -0.06 1.14 0.98
H 0.25 -1.50 2.49

Product (Å), at -0.55 eV:
N -0.10 0.70 -2.67
C 0.07 0.28 -1.37
C -0.93 -0.05 -0.53
N -0.75 -0.59 0.74
C 0.26 -0.24 1.45
C 0.49 -0.88 2.72
S 1.78 -0.57 3.67
H -0.99 1.10 -2.90
H 0.68 1.18 -3.08
H 1.10 0.13 -1.07
H -1.96 -0.03 -0.87
H 0.97 0.54 1.14
H -0.27 -1.60 3.01

Bond lengths, start to saddle to product (Å; atoms in order): C2–C5 1.59, 2.09, 2.87


OC1=C=[NH+]C[BH-]=C1 → O=C1C=[BH-]C[NH+]=C1 ([1,3] hydrogen shift)

Reactant (Å):
O 0.85 -1.48 -2.10
C 0.41 -0.71 -1.09
C 0.65 -1.36 0.23
N 0.24 -0.66 1.25
C -0.41 0.65 1.27
B -0.64 1.28 -0.14
C -0.18 0.49 -1.34
H 1.21 -2.27 -1.67
H 0.40 -1.08 2.15
H 0.19 1.32 1.89
H -1.36 0.55 1.80
H -1.16 2.35 -0.21
H -0.27 0.81 -2.37

Transition state (Å), 0.95 eV above it:
O 0.88 -1.55 -2.05
C 0.38 -0.64 -1.25
C 0.62 -1.28 0.06
N 0.28 -0.72 1.16
C -0.38 0.59 1.23
B -0.63 1.27 -0.18
C -0.21 0.58 -1.44
H 1.11 -2.15 -0.91
H 0.47 -1.21 2.03
H 0.24 1.24 1.86
H -1.32 0.46 1.76
H -1.16 2.34 -0.15
H -0.34 0.96 -2.44

Product (Å), at -0.77 eV:
O 0.83 -1.41 -2.32
C 0.41 -0.68 -1.41
C 0.62 -1.26 -0.05
N 0.28 -0.72 1.07
C -0.37 0.58 1.19
B -0.63 1.28 -0.22
C -0.22 0.59 -1.45
H 1.10 -2.23 -0.01
H 0.49 -1.23 1.92
H 0.26 1.20 1.83
H -1.30 0.42 1.74
H -1.16 2.34 -0.17
H -0.36 0.99 -2.45

Changing bonds at start, saddle and product (Å; atoms numbered as listed): O1–H8 0.97, 1.31, 2.46; C3–H8 2.17, 1.39, 1.08


CC(O)=C=C1CCO1 → CC(=O)C#CCCO

Reactant (Å):
C 0.69 2.49 1.08
C 0.68 1.62 -0.13
O 1.07 2.32 -1.24
C 0.35 0.35 -0.15
C -0.01 -0.90 -0.14
C -1.29 -1.69 -0.30
C -0.37 -2.91 -0.10
O 0.78 -2.03 0.07
H 1.69 2.88 1.25
H 0.02 3.34 0.93
H 0.37 1.93 1.96
H 1.09 1.71 -1.98
H -1.76 -1.61 -1.28
H -2.03 -1.53 0.48
H -0.54 -3.49 0.80
H -0.24 -3.56 -0.96

Transition state (Å), 1.50 eV above it:
C 0.97 2.67 0.82
C 0.63 1.34 0.27
O 1.51 0.77 -0.46
C -0.64 0.74 0.47
C -0.75 -0.52 0.31
C -1.48 -1.76 -0.05
C -0.27 -2.27 -0.84
O 0.71 -1.48 -0.16
H 2.04 2.86 0.76
H 0.43 3.44 0.26
H 0.62 2.73 1.85
H 1.20 -0.30 -0.55
H -2.41 -1.58 -0.57
H -1.66 -2.38 0.83
H -0.05 -3.33 -0.74
H -0.34 -2.00 -1.90

Product (Å), at -0.78 eV:
C 0.41 3.07 0.82
C 1.08 1.87 0.21
O 2.22 1.89 -0.21
C 0.29 0.66 0.16
C -0.39 -0.34 0.15
C -1.11 -1.62 0.07
C -0.40 -2.58 -0.89
O 0.91 -2.87 -0.47
H 1.10 3.91 0.83
H -0.48 3.32 0.25
H 0.09 2.84 1.83
H 1.41 -2.05 -0.47
H -2.13 -1.44 -0.26
H -1.14 -2.06 1.07
H -0.94 -3.52 -0.90
H -0.42 -2.16 -1.90

Bond lengths, start to saddle to product (Å; atoms in order): O3–H12 0.96, 1.11, 4.03; C5–O8 1.39, 1.81, 2.91; O8–H12 4.27, 1.33, 0.96